Partners for [SiH3][SiH2]Cl: lowest computed barriers found (gas phase, no zero-point energy; reactants and products apart; machine-learned potential)

| partner | products | barrier (kcal/mol) | reaction energy (kcal/mol) |
|---|---|---|---|
| formonitrile oxide | C=NO[SiH]([SiH3])Cl | 16.7 ± 0.4 | -60.7 ± 0.4 |
| vinyl alcohol | C=CO[SiH2][SiH3].Cl | 19.6 ± 0.4 | 4.1 ± 0.4 |
| cyclopentadiene | [SiH3][Si@H](Cl)[C@@H]1C=CCC1 | 23.6 ± 0.6 | -28.4 ± 0.6 |
| methylamine | CN[SiH3].[SiH3]Cl | 28.7 ± 0.3 | -10.7 ± 0.4 |
| 1,3-butadiene | C/C=C\C[SiH]([SiH3])Cl | 28.9 ± 0.5 | -32.9 ± 0.5 |
| 1-methoxybutadiene | COC/C=C\C[SiH2][SiH2]Cl | 31.1 ± 0.6 | -24.8 ± 0.6 |
| water | O[SiH]([SiH3])Cl.[H][H] | 33.1 ± 0.3 | -19.2 ± 0.3 |
| aniline | N[C@@H]1C=C[C@@H]([Si@H]([SiH3])Cl)C=C1 | 41.7 ± 0.7 | 5.4 ± 0.7 |
| phenol | O[C@@H]1C=C[C@@H]([Si@H]([SiH3])Cl)C=C1 | 43.6 ± 0.7 | 4.3 ± 0.7 |
| phosphine | [H][H].[SiH3][SiH](P)Cl | 52.7 ± 0.3 | -2.2 ± 0.3 |